Calculated reactions, lowest barriers found (gas phase, electronic energies; relative to the pair in contact; products in contact; machine-learned potential, ±0.02 eV)

**C/N=C/Cl.C=C[O-]**
1. C/N=[C-]/Cl.C=CO; activation energy 0.37 eV; energy change 0.31 eV
2. C=CO/C=N\C.[Cl-]; activation energy 1.05 eV; energy change -1.06 eV